Computed activation energies (electronic energies, gas phase; closed-shell steps only; from a machine-learned potential)

reaction, barrier (kcal/mol)
CC1=N[C@H]2C[C@@]2(F)O1>>C=C1OC(C)=NC1F  42.3 ± 0.6
CC1=N[C@H]2C[C@@]2(F)O1>>C=C(F)/C=N\C(C)=O  43.5 ± 0.6
CC1=N[C@H]2C[C@@]2(F)O1>>CC1N=CC=C(F)O1  47.6 ± 0.6
CC1=N[C@H]2C[C@@]2(F)O1>>C=C1N=CCC(F)O1  76.7 ± 2.1
CC1=N[C@H]2C[C@@]2(F)O1>>C=C1N[C@H]2C[C@@]2(F)O1  76.9 ± 0.6
C/C(Cl)=C(\CF)N[SiH3]>>C=C(Cl)C(=C)N[SiH3].F  63.8 ± 0.6
C/C(Cl)=C(\CF)N[SiH3]>>C=C(N[SiH3])C(C)(F)Cl  65.7 ± 0.6
C/C(Cl)=C(\CF)N[SiH3]>>C=C=C(CF)N[SiH3].Cl  66.8 ± 0.6
C/C(Cl)=C(\CF)N[SiH3]>>CC(Cl)/C(CF)=N/[SiH3]  69.1 ± 0.6
C/C(Cl)=C(\CF)N[SiH3]>>C[C@]1(Cl)[C@@H](CF)N1[SiH3]  83.2 ± 0.6